[1,2] shift of a group, calculated barrier and reaction energy (gas phase, no zero-point energy; closed-shell steps only; from a machine-learned potential)

(barrier, reaction energy; kcal/mol)
- CC(=O)C1(O)C=C([O-])OC1=O → CC([O-])(O)C1=CC(=O)OC1=O: 19.3 ± 0.4, 8.2 ± 0.4
- CC(C)[SiH2]C(C)(C)C(C)N=O → C/C=[N+](\[O-])C(C)(C)[SiH2]C(C)C: 51.2 ± 0.8, -9.1 ± 0.8
- FC#CC1(Cl)CCCC1 → F[C]C(Cl)=C1CCCC1: 54.8 ± 0.6, 15.4 ± 0.6
- CC1(S)CCS1 → C[C-]1CC[S+]1S: 59.0 ± 2.0, 39.1 ± 0.4
- C=C=C(Br)C#N → [C-]#[N+]C(Br)=C=C: 59.7 ± 0.4, 24.5 ± 0.4
- CC(=O)/[NH+]=C/N(C)[O-] → CO/N=C\NC(C)=O: 72.8 ± 0.6, -1.0 ± 0.6